Partners for CSC(=O)C[Si](C)(C)C: lowest calculated barriers found (gas phase, electronic energies; reactants and products apart; ±0.8 kcal/mol)

barrier and reaction energy in kcal/mol
formonitrile oxide → CS/C=N\OC(=O)C[Si](C)(C)C   18.6   -33.0
methanethiol → CSC(O)(C[Si](C)(C)C)SC   42.3   +2.0
phosphaethene → CPO/C(=C\[Si](C)(C)C)SC   25.1   -14.5
vinyl alcohol → CSC(O)(CC=O)C[Si](C)(C)C   26.0   -7.1
hydrogen sulfide → CSC(O)(S)C[Si](C)(C)C   38.5   +5.5
formaldehyde oxide → CSC1(C[Si](C)(C)C)OCOO1   0.8   -39.5
ammonia → CS.C[Si](C)(C)CC(N)=O   38.8   -0.7
hydrogen bromide → CSC(O)(Br)C[Si](C)(C)C   17.1   +4.2